Computed barriers and reaction energies (gas phase, electronic energies; products apart; ±0.02 eV)

reactant: [SiH3][C:1]1=[N:2][CH2:3]C=C[CH2:4]1
product: C(C=[CH2:4])=[CH2:3].[SiH3][C:1]#[N:2]
bonds: broken C1-C4, N2-C3
reaction energy: 0.50 eV
barrier: 1.79 eV

reactant: C1=CC[N:2]=C([SiH3:1])C1
product: C1=CC[NH:2]C(=[SiH2:1])C1
bonds: broken Si1-H3; formed N2-H3
reaction energy: 0.94 eV
barrier: 2.13 eV

reactant: [SiH3][C:1]1=[N:2]C[CH:3]=C[CH2:4]1
product: [SiH3][C@H:1]1[N:2]2C[C@@H:3]2C=[CH:4]1
bonds: broken C4-H5; formed C1-H5, N2-C3
reaction energy: 0.85 eV
barrier: 2.59 eV

reactant: [SiH3][C:1]1=[N:2]C[CH:3]=C[CH2:4]1
product: [SiH3][C@H:1]1[N:2]2C[C@H:3]2C=[CH:4]1
bonds: broken C4-H5; formed C1-H5, N2-C3
reaction energy: 0.86 eV
barrier: 2.62 eV

reactant: [SiH3][C:1]1=N[CH2:2][CH:3]=[CH:4]C1
product: [SiH3][C@@:1]12C[C@@H:4]1[CH2:3][CH:2]=N2
bonds: broken C2-H5; formed C1-C4, C3-H5
reaction energy: 0.21 eV
barrier: 2.65 eV

reactant: CC/C(=[N:1]\CC)[OH:2]
product: CCC([NH:1]CC)=[O:2]
bonds: broken O2-H3; formed N1-H3
reaction energy: -0.59 eV
barrier: 1.39 eV

reactant: C=C1C[C@H](C)[N:1]([OH:2])[C@H:3]1C
product: C=C1CC(C)[N:1]=[C:3]1C.[OH2:2]
bonds: broken N1-O2, C3-H4; formed O2-H4
reaction energy: -1.42 eV
barrier: 2.33 eV

reactant: C=C1C[C@H:1](C)[N:2]([OH:3])[C@H]1C
product: C=C1C[C:1](C)=[N:2]C1C.[OH2:3]
bonds: broken C1-H4, N2-O3; formed O3-H4
reaction energy: -1.29 eV
barrier: 3.10 eV

reactant: C=C1C[C@H](C)[N:1](O)[C@H:2]1[CH3:3]
product: C=C(CC(C)[NH:1]O)[CH:2]=[CH2:3]
bonds: broken N1-C2, C3-H4; formed N1-H4
reaction energy: 0.55 eV
barrier: 3.12 eV

reactant: C=C1C[C@H](C)[N:1]([OH:2])[C@H:3]1C
product: C=C(CC(C)[N:1]=[O:2])[CH2:3]C
bonds: broken N1-C3, O2-H4; formed C3-H4
reaction energy: 0.78 eV
barrier: 4.37 eV